Calculated reactions, lowest barriers found (gas phase, no zero-point energy; reactants and products apart; closed-shell steps only; ±0.5 kcal/mol)

reaction, barrier, reaction energy (kcal/mol)
C/C=N\C(N)=O.CCOC(=N)N>>CC(CCOC(=N)N)/N=C(/N)O  50  -8
C#COSC.S=C(Br)C1CP1>>C=C(OSC)S/C(Br)=C1\CP1  34  -33
NCC(O)CCCl>>C=CC(O)CN.Cl  61  20
NCC(O)CCCl>>NC/C=C\CCl.O  70  19
NCC(O)CCCl>>NC/C=C/CCl.O  72  17
NCC(O)CCCl>>C=C(O)CCCl.N  79  13
NCC(O)CCCl>>CCCl.NCC=O  97  16
NCC(O)CCCl>>CN.O=CCCCl  100  19
NCC(O)CCCl>>NCC(CO)CCl  110  5